Calculated reaction energies (gas phase, no zero-point energy; products apart; from a machine-learned potential, ±0.6 kcal/mol)

product, reaction energy (kcal/mol)

**N[C@H]1CC[C@@H](F)O1**
F.N=CCCC=O	22.5
NC(F)CCC=O	5.9
N/C=C/CC(O)F	11.6
FC1CC=CO1.N	22.5
NC(O)C/C=C\F	21.0
CCC(F)OC=N	10.5
NC(O)C/C=C/F	21.7


**C#CC(C)C(=S)[SiH2]NC(=C)C**
C#C/C(C)=C1\[SiH2]NC(C)CS1	-17.1
C#C[C@H](C)[C@H]1[SiH2]NC(=C)CS1	-13.4
C#C[C@H](C)[C@H]1[SiH2]N=C(C)CS1	-14.6
C#CC(C)C(=S)[SiH2]N=C(C)C	2.6
C#CC(C)C(=S)[SiH2]CC(=C)N	15.4
C=C(C)N1C=CC(C)C(=S)[SiH2]1	-27.0


**O=[N+]([O-])C(C#[O+])c1ccncc1**
O=C=C(c1ccncc1)[N+](=O)O	-10.4